Calculated reactions, lowest barriers found (electronic energies, gas phase; reactants and products apart; closed-shell steps only; from a machine-learned potential)

reaction, reaction energy, barrier (eV)
C=[O+][O-].COO >> COOCOO  -2.27 ± 0.01  -0.13 ± 0.01
C=[O+][O-].COO >> C=O.COOO  -1.79 ± 0.01  0.83 ± 0.01
C=[O+][O-].COO >> C=O.OCOO  -4.22 ± 0.01  0.94 ± 0.01
C=[O+][O-].COO >> OOCCOO  -2.31 ± 0.01  1.18 ± 0.01
C=[O+][O-].OOCc1ccc(Cl)cc1 >> OOCC1=CC=C(Cl)[C@@H]2COO[C@H]12  -1.48 ± 0.04  0.24 ± 0.04
C=[O+][O-].OOCc1ccc(Cl)cc1 >> OOCC1=CC=C(Cl)[C@@H]2OOC[C@H]12  -1.40 ± 0.04  0.27 ± 0.04
C=[O+][O-].OOCc1ccc(Cl)cc1 >> OOC[C@@]12C=CC(Cl)=C[C@@H]1COO2  -1.42 ± 0.04  0.28 ± 0.04
C=[O+][O-].OOCc1ccc(Cl)cc1 >> OOC[C@@]12C=CC(Cl)=C[C@@H]1OOC2  -1.37 ± 0.04  0.37 ± 0.04
C=[O+][O-].OOCc1ccc(Cl)cc1 >> OOCC1=C[C@@H]2OOC[C@]2(Cl)C=C1  -1.43 ± 0.04  0.39 ± 0.04
NCCOO.O=CO >> OOCCNC(O)O  -0.03 ± 0.02  1.59 ± 0.02
NCCOO.O=CO >> NCCOOC=O.O  -0.03 ± 0.02  1.91 ± 0.02
CCOO.O=CO >> CCOOC(O)O  -0.16 ± 0.01  1.50 ± 0.01
COO.O=CO >> COOC(O)O  -0.15 ± 0.01  1.51 ± 0.01
COO.O=CO >> COOC=O.O  -0.02 ± 0.01  1.80 ± 0.01
C#[N+][O-].COO >> COO/N=C\O  -1.60 ± 0.02  1.01 ± 0.02
C#[N+][O-].COO >> C[O+]([O-])/C=N\O  0.66 ± 0.02  1.08 ± 0.02
C#[N+][O-].OOCc1ccncc1 >> OOC[C@@]12C=CN=C[C@@H]1C=NO2  -0.61 ± 0.04  0.87 ± 0.04
C#[N+][O-].OOCc1ccncc1 >> OOCC1=CC=N[C@@H]2C=NO[C@H]12  -0.76 ± 0.04  0.90 ± 0.04
C#[N+][O-].OOCc1ccncc1 >> OOCC1=CC=N[C@@H]2ON=C[C@H]12  -0.63 ± 0.04  0.95 ± 0.04
C#[N+][O-].OOCc1ccncc1 >> OOC[C@@]12C=CN=C[C@@H]1ON=C2  -0.42 ± 0.04  1.06 ± 0.04
CC(=O)OCOO.NN >> CC(O)(NN)OCOO  -0.26 ± 0.03  1.48 ± 0.03
O=C(O)COO.[N-]=[N+]=N >> [N-]=[N+]=NC(O)(O)COO  0.18 ± 0.03  1.48 ± 0.03
Br.OOCc1ccco1 >> OOC[C@@H]1OC=C[C@H]1Br  -0.15 ± 0.03  1.14 ± 0.03
Br.COO >> CBr.OO  -0.15 ± 0.01  2.28 ± 0.01
C#N.OOCBr >> N=COOCBr  -0.44 ± 0.02  2.17 ± 0.02